Calculated start, saddle point and product (electronic energies, gas phase; machine-learned potential, ±0.6 kcal/mol)

CCC(ON)OCBr → C/C=C\OCBr.NO

Start (Å)
C -1.92 -0.99 0.82
C -1.48 0.34 0.22
C 0.02 0.44 0.03
O 0.62 0.32 1.29
N 2.03 0.54 1.14
O 0.46 -0.62 -0.81
C 1.27 -0.23 -1.84
Br 0.26 0.63 -3.32
H -1.52 -1.13 1.82
H -3.01 -1.03 0.88
H -1.59 -1.82 0.19
H -1.79 1.17 0.86
H -1.93 0.49 -0.76
H 0.31 1.39 -0.42
H 2.25 1.14 1.92
H 2.44 -0.36 1.35
H 2.01 0.51 -1.55
H 1.71 -1.11 -2.29

Saddle point (Å), 66.9 kcal/mol above the start
C -1.89 -1.31 0.63
C -1.50 0.08 0.19
C -0.52 0.24 -0.80
O 0.61 0.99 0.86
N 1.84 1.34 1.47
O 0.21 -0.80 -1.19
C 1.49 -0.48 -1.66
Br 1.44 0.44 -3.39
H -1.01 -1.92 0.80
H -2.46 -1.27 1.56
H -2.51 -1.81 -0.12
H -0.65 0.57 1.04
H -2.29 0.82 0.14
H -0.37 1.17 -1.34
H 1.70 2.23 1.94
H 2.03 0.64 2.18
H 1.98 0.19 -0.96
H 2.02 -1.41 -1.83

Product (Å), 23.1 kcal/mol from the start
C -2.10 -1.37 0.35
C -1.71 -0.04 -0.20
C -0.63 0.20 -0.95
O 1.42 1.07 1.04
N 1.96 1.35 2.33
O 0.24 -0.80 -1.26
C 1.43 -0.38 -1.82
Br 1.21 0.19 -3.70
H -1.34 -2.12 0.15
H -2.26 -1.31 1.43
H -3.04 -1.71 -0.09
H 0.50 0.80 1.14
H -2.36 0.81 -0.02
H -0.39 1.17 -1.35
H 1.37 2.07 2.74
H 1.84 0.51 2.89
H 1.86 0.47 -1.31
H 2.11 -1.22 -1.85

Bond lengths, start to saddle to product (Å; atoms in order): C2–H12 1.09, 1.30, 2.72; C3–O4 1.40, 2.14, 2.99; O4–H12 2.59, 1.34, 0.96